Computed reactant, transition state and product (gas phase, electronic energies; ±0.7 kcal/mol)

[O-]CCC(Cl)c1cccs1 → OCCC(Cl)c1[c-]ccs1 (hydrogen shift)

18
reactant, positions in Å
O -0.794 2.112 0.933
C 0.546 2.062 0.968
C 1.252 1.315 -0.217
C 1.328 -0.198 -0.098
Cl 2.602 -0.834 -1.271
C 0.056 -0.951 -0.324
C -1.209 -0.475 -0.117
C -2.192 -1.491 -0.294
C -1.661 -2.706 -0.626
S 0.049 -2.633 -0.736
H 0.972 1.589 1.895
H 1.028 3.072 0.942
H 0.750 1.587 -1.149
H 2.286 1.668 -0.266
H 1.758 -0.465 0.867
H -1.344 0.572 0.220
H -3.254 -1.322 -0.183
H -2.178 -3.627 -0.841

18
transition state, 5.3 kcal/mol above the reactant
O -0.881 1.976 0.803
C 0.490 1.989 0.914
C 1.258 1.282 -0.226
C 1.356 -0.232 -0.115
Cl 2.630 -0.811 -1.317
C 0.070 -0.961 -0.328
C -1.168 -0.431 -0.093
C -2.156 -1.459 -0.256
C -1.660 -2.690 -0.593
S 0.049 -2.665 -0.732
H 0.851 1.550 1.868
H 0.855 3.029 0.913
H 0.793 1.541 -1.179
H 2.283 1.663 -0.231
H 1.812 -0.504 0.837
H -1.160 0.888 0.383
H -3.219 -1.290 -0.138
H -2.205 -3.599 -0.804

18
product, +3.7 kcal/mol relative to the reactant
O -0.871 2.125 0.711
C 0.486 1.915 0.967
C 1.263 1.310 -0.213
C 1.348 -0.210 -0.220
Cl 2.525 -0.671 -1.574
C 0.057 -0.937 -0.367
C -1.200 -0.415 -0.231
C -2.142 -1.505 -0.290
C -1.604 -2.754 -0.456
S 0.106 -2.696 -0.560
H 0.641 1.280 1.854
H 0.926 2.890 1.196
H 0.805 1.650 -1.141
H 2.291 1.679 -0.190
H 1.896 -0.551 0.659
H -1.195 1.229 0.328
H -3.216 -1.367 -0.217
H -2.120 -3.699 -0.555

Bond lengths, start to saddle to product (Å; atoms in order): C7–H16 1.11, 1.40, 1.74; O1–H16 1.78, 1.20, 1.03